[R]c1ccc[nH]1 with vinyl alcohol (addition): calculated barriers for 10 substituents R (gas phase, no zero-point energy; relative to separate molecules; lowest routes found; ±3 kJ/mol)

R = cyclopropyl: C=CO.c1c[nH]c(C2CC2)c1 → O=CCC1C=C(C2CC2)NC1

R,barrier / kJ/mol,reaction energy / kJ/mol
hydroxy,129,-47
methoxy,130,-54
cyclopropyl,143,-37
ethyl,144,-33
oxiranyl,153,-35
bromo,154,-39
propynyl,155,-28
methylthio,159,-31
silyl,165,-21
trifluoromethyl,168,-29